Computed reactions and their energies (electronic energies, gas phase; relative to separate molecules; products apart, ions in contact; closed-shell steps only)

reaction, reaction energy (kcal/mol)
C=NC(=C=O)C(=C)N -> [NH2+]=C1CC[N-]C1=C=O | 18 ± 2
C=NC(=C=O)C(=C)N -> C=NC(=C=O)C(C)=N | -7 ± 1
C#CCOC#C.S=C1COCS1 -> C#COC=C=CC1(S)COCS1 | -14 ± 1
C#CCOC#C.S=C1COCS1 -> C#COC=C=CSC1COCS1 | -16 ± 1
C#CCOC#C.S=C1COCS1 -> C#CCOC(=C)SC1=COCS1 | -40 ± 1
N/C=C1/OCNC1=C=O -> N/C=c1/oc[nH+]/c1=C/[O-] | 1 ± 1
N#C[C@](O)(F)[C@@]1(N)CN1 -> F.N#CC(=O)C1(N)CN1 | 8 ± 1
N#C[C@](O)(F)[C@@]1(N)CN1 -> N#CC(O)(F)C(=N)CN | -15 ± 1
N#C[C@](O)(F)[C@@]1(N)CN1 -> N.N#CC(O)(F)C1=NC1 | 34 ± 1
N#C[C@](O)(F)[C@@]1(N)CN1 -> NC1(C(=O)F)CN1.[C-]#[NH+] | 20 ± 1
N#C[C@](O)(F)[C@@]1(N)CN1 -> N=C=C(O)F.NC1=NC1 | 64 ± 1
N#C[C@](O)(F)[C@@]1(N)CN1 -> N=C1CN1.N=C=C(O)F | 69 ± 1
CC(=O)C/C=C\C([O-])F -> CC(=O)C/C=C\C=O.[F-] | 7 ± 1
CC(=O)C/C=C\C([O-])F -> CC(=O)CC(F)/C=C\[O-] | -3 ± 1
F[C@H]1C[C@@]2(S)CN12 -> FC1CC(=S)CN1 | -37 ± 1
F[C@H]1C[C@@]2(S)CN12 -> C=C(S)C/N=C/F | -20 ± 1
F[C@H]1C[C@@]2(S)CN12 -> FC1(S)CC=NC1 | -34 ± 1
F[C@H]1C[C@@]2(S)CN12 -> [CH2-][N+]1=C(S)CC1F | 17 ± 1
F[C@H]1C[C@@]2(S)CN12 -> FC1CC(CS)=N1 | -16 ± 1
F[C@H]1C[C@@]2(S)CN12 -> CN1C(=S)CC1F | -31 ± 1
F[C@H]1C[C@@]2(S)CN12 -> FCC1(S)CC=N1 | -10 ± 1
F[C@H]1C[C@@]2(S)CN12 -> CC(F)N1CC1=S | -6 ± 1
CNC#CCOC(C)(C)C -> CN[C]/C=C\OC(C)(C)C | 5 ± 1
CNC#CCOC(C)(C)C -> C=C=C(NC)OC(C)(C)C | -8 ± 1
C/C=C(\SC)C(C)(C)C -> C.C=CC(=S)C(C)(C)C | 16 ± 1
C/C=C(\SC)C(C)(C)C -> C/C=C\SC.C=C(C)C | 23 ± 1